Isomers by computed energy, kcal/mol (electronic energies, gas phase; best shapes found; machine-learned potential, ±0.6 kcal/mol)

N=C(F)C(=O)C(O)=C=O < O=C=C1ONC(F)C1=O < O=C1OC2=C1ONC2F
0.0, 43.4, 77.3

---

COC1=C2C(=O)NC(=O)C2C=CO1 < C#C[C@H]1C(=O)NC(=O)[C@@H]1C(=O)OC < C#CC(CC(=O)OC)C(=O)N=C=O < C#C[C@H]1C(O)=NC(=O)[C@@H]1C(=O)OC < C#CC(C(N)=O)C(=C=O)C(=O)OC < COC(=O)[C@H]1C(=O)N[C@@H]2OC=C=C12
0.0, 4.1, 19.2, 19.3, 28.3, 59.9

---

C[SiH2]C(C(C)=N)C(=O)S < C[SiH2]C(C(C)=N)C(O)=S < C=C(N)C([SiH2]C)C(=O)S < C[SiH2]/C(C(C)=N)=C(\O)S < C[SiH2][C@H]1C(C)=N[C@]1(O)S < C=C1N[C@](O)(S)[C@@H]1[SiH2]C
0.0, 2.3, 4.8, 12.5, 22.7, 28.2

---

C=N/C=C\C1=CCNC(O)N1 < C=N/C=C\C1=NC(O)NCC1 < C=NC=C=C(CCN)NC=O < C=NC=C=C1CCNC(O)N1 < C=NC=C=C(N)CC/N=C/O < C=NC=C=C(C)NC(O)N=C
0.0, 1.1, 15.1, 21.1, 25.2, 38.2

---

CCCCNC(C)=N < CCCC/N=C(\C)N < C=C([NH3+])[N-]CCCC < C[C-]([NH3+])N1CCC1C
0.0, 2.1, 52.1, 83.9

---

C=NC(C)C(=O)CC < C=NO/C(=C\C)CC < C=CC1(CC)ON1C
0.0, 40.7, 52.4